Computed reactant, transition state and product (gas phase, no zero-point energy; ±2 kJ/mol)

C=COC(C=C)COC → COC/C=C/CCC=O ([3,3] sigmatropic shift)

21
reactant, positions in Å
C 2.567 -0.558 0.569
C 1.294 -0.193 0.697
C 0.328 -0.192 -0.448
O -0.236 1.104 -0.648
C 0.648 2.036 -1.091
C 0.352 3.332 -1.131
C -0.824 -1.147 -0.229
O -1.402 -0.911 1.030
C -2.480 -1.783 1.269
H 2.968 -0.864 -0.389
H 3.241 -0.564 1.413
H 0.891 0.116 1.652
H 0.847 -0.500 -1.363
H 1.604 1.651 -1.426
H -0.596 3.705 -0.778
H 1.079 4.024 -1.525
H -0.441 -2.174 -0.286
H -1.564 -1.004 -1.025
H -2.154 -2.828 1.242
H -3.273 -1.644 0.528
H -2.869 -1.554 2.256

21
transition state, 119 kJ/mol above the reactant
C 2.238 0.682 0.392
C 1.109 -0.047 0.683
C 0.417 -0.679 -0.354
O -0.299 0.838 -1.277
C 0.654 1.656 -1.540
C 1.208 2.483 -0.590
C -0.844 -1.438 -0.122
O -1.457 -1.011 1.067
C -2.725 -1.602 1.230
H 2.824 0.455 -0.488
H 2.739 1.262 1.154
H 0.583 0.119 1.611
H 0.981 -1.009 -1.218
H 1.170 1.555 -2.502
H 0.672 2.680 0.326
H 2.009 3.156 -0.864
H -0.613 -2.512 -0.066
H -1.510 -1.282 -0.978
H -2.651 -2.694 1.275
H -3.393 -1.328 0.409
H -3.135 -1.234 2.166

21
product, -75 kJ/mol relative to the reactant
C 1.795 1.223 -0.035
C 0.725 0.256 0.370
C 0.460 -0.874 -0.282
O -0.654 2.849 -2.024
C 0.426 2.364 -1.796
C 1.202 2.549 -0.521
C -0.623 -1.833 0.087
O -1.256 -1.430 1.275
C -2.305 -2.303 1.618
H 2.410 0.787 -0.826
H 2.457 1.424 0.809
H 0.118 0.518 1.228
H 1.050 -1.151 -1.151
H 0.929 1.739 -2.559
H 0.546 2.998 0.224
H 2.009 3.255 -0.734
H -0.200 -2.841 0.208
H -1.356 -1.894 -0.729
H -1.940 -3.326 1.752
H -3.083 -2.308 0.847
H -2.730 -1.950 2.553

Bond lengths, start to saddle to product (Å; atoms in order): C3-O4 1.43, 1.92, 4.26; C1-C6 4.79, 2.29, 1.53


C=COC(/C=C/N)SC → CS/C=C/C(N)CC=O ([3,3] sigmatropic shift)

20
reactant, positions in Å
C 1.396 -1.130 -0.483
C 0.163 -0.636 -0.344
C -0.106 0.827 -0.293
O -0.871 1.173 0.865
C -0.201 1.294 2.038
C 1.100 1.135 2.280
N 1.719 -2.467 -0.674
S -1.000 1.466 -1.729
C -2.501 0.477 -1.637
H 2.248 -0.460 -0.527
H -0.694 -1.296 -0.286
H 0.830 1.393 -0.298
H -0.891 1.573 2.823
H 1.451 1.309 3.283
H 1.817 0.839 1.533
H 2.600 -2.750 -0.280
H 0.983 -3.115 -0.450
H -3.180 0.889 -2.380
H -2.311 -0.566 -1.874
H -2.953 0.570 -0.653

20
transition state, 116 kJ/mol above the reactant
C 1.283 -0.899 0.018
C 0.142 -0.482 -0.649
C 0.049 0.806 -1.141
O -0.406 1.848 0.727
C 0.006 1.159 1.715
C 1.320 0.831 1.959
N 1.418 -2.158 0.527
S -1.215 1.450 -2.112
C -2.564 0.325 -1.750
H 2.202 -0.347 -0.094
H -0.731 -1.120 -0.624
H 0.939 1.418 -1.181
H -0.746 0.699 2.372
H 1.581 0.245 2.829
H 2.113 1.326 1.414
H 2.185 -2.309 1.157
H 0.572 -2.626 0.805
H -3.439 0.727 -2.254
H -2.366 -0.675 -2.127
H -2.740 0.309 -0.676

20
product, -53 kJ/mol relative to the reactant
C 1.244 -0.344 0.443
C 0.169 0.017 -0.538
C 0.430 0.557 -1.731
O -1.128 1.013 2.570
C -0.276 0.171 2.405
C 1.057 0.433 1.767
N 1.290 -1.800 0.600
S -0.697 1.042 -2.964
C -2.266 0.653 -2.188
H 2.205 -0.034 0.030
H -0.852 -0.173 -0.229
H 1.456 0.741 -2.030
H -0.465 -0.871 2.723
H 1.837 0.114 2.465
H 1.152 1.504 1.593
H 1.856 -2.065 1.395
H 0.363 -2.176 0.749
H -3.037 0.965 -2.885
H -2.355 -0.417 -2.008
H -2.380 1.199 -1.254

Bond lengths, start to saddle to product (Å; atoms in order): C3-O4 1.43, 2.19, 4.60; C1-C6 3.58, 2.60, 1.55